Computed reactions and barriers (gas phase, electronic energies; products apart; machine-learned potential, ±0.8 kcal/mol)

reactant: CC[C@](C)(N)[C@](C)(O)[N:1]([OH:2])[SiH3:3]
product: CC[C@](C)(N)[C@](C)(O)[NH:1][SiH2:3][OH:2]
bonds: broken N1–O2, Si3–H4; formed N1–H4, O2–Si3
barrier: 40 kcal/mol
reaction energy: -82 kcal/mol

reactant: CC[C@](C)(N)[C@](C)(O)[N:1]([OH:2])[SiH3:3]
product: CC[C@](C)(N)[C@](C)(O)[N:1]=[SiH2:3].[OH2:2]
bonds: broken N1–O2, Si3–H4; formed O2–H4
barrier: 71 kcal/mol
reaction energy: -6 kcal/mol

reactant: CC[C@](C)(N)[C@](C)(O)[N:1](O)[SiH3:2]
product: CCC(C)(N)C(C)(O)[NH+:1](O)[SiH2-:2]
bonds: broken Si2–H3; formed N1–H3
barrier: 76 kcal/mol
reaction energy: 32 kcal/mol

reactant: CC[C@](C)(N)[C@:1](C)([OH:2])[N:3](O)[SiH3:4]
product: CCC(C)(N)[C-:1](C)[OH+:2][SiH2:4][NH:3]O
bonds: broken C1–N3, Si4–H5; formed O2–Si4, N3–H5
barrier: 102 kcal/mol
reaction energy: 35 kcal/mol